[R]C(C=C)N=C=O ([3,3] sigmatropic shift): calculated barriers against R (electronic energies, gas phase; lowest routes found; machine-learned potential, ±3 kJ/mol)

R = cyano: C=CC(C#N)N=C=O → N#C/C=C/COC#N

barrier relative to R = H, reaction energy (kJ/mol)
- amino  -63  86
- methoxy  -42  95
- hydroxy  -32  98
- 2-thienyl  -30  85
- phenyl  -23  90
- propynyl  -23  83
- ethynyl  -20  82
- cyclopropyl  -19  99
- mercapto  -17  99
- trimethylsilyl  -16  100
- hydroxymethyl  -16  109
- silyl  -14  96
- cyclobutyl  -13  104
- tert-butyl  -13  102
- isopropyl  -12  103
- methyl  -11  103
- dimethylphosphino  -11  100
- ethyl  -10  104
- acetoxy  -10  112
- dihydroxyboryl  -10  100
- carbamoyl  -10  105
- cyano  -8  87
- propargyl  -6  106
- acetyl  -6  105
- carboxymethyl  -4  112
- carboxy  -4  95
- fluoromethyl  -1  106
- H  0  106
- methoxycarbonyl  0  101
- methylsulfinyl  1  105
- formyl  1  101
- chloro  4  107
- difluoromethyl  4  112
- fluoro  8  118
- bromo  10  112
- trifluoromethyl  13  109
(R = H: 186 kJ/mol)